[3,3] sigmatropic shift: 6 computed examples (gas phase, electronic energies; closed-shell steps only; machine-learned potential, ±0.8 kcal/mol)

(barrier, reaction energy; kcal/mol)
C=C(C)C(CC(=O)O)OC(C)=O | CC(=O)OC/C(C)=C\CC(=O)O | 47 | 1
CC(=O)OC(CBr)c1ccccc1 | CC(=O)OC1C=CC=C/C1=C\CBr | 59 | 31
CC(=O)CC(OC(C)=O)c1ccc(C(F)(F)F)cc1 | CC(=O)C/C=C1\C=CC(C(F)(F)F)=CC1OC(C)=O | 57 | 31
CC(=O)CC(OC(C)=O)c1ccc(C)cc1 | CC(=O)C/C=C1/C=CC(C)=CC1OC(C)=O | 53 | 27
C#CC(CC(F)F)OC(C)=O | CC(=O)OC=C=CCC(F)F | 42 | 0
CC(=O)SC(C)(N)C(C)=C=O | CC(=S)OC(=O)/C(C)=C(\C)N | 17 | -8